Loss of propene, calculated (gas phase, electronic energies; closed-shell steps only; from a machine-learned potential)

(barrier; kJ/mol)
CCCOC(C)(C)CC=O | C=CC.CC(C)(O)CC=O | 297 ± 2
C=CCC(C)(C)C(C)PC | C=CC.CPC(C)=C(C)C | 237 ± 3
C=CC[O+]1[BH2-]C(=O)C1F | BC(=O)C(=O)F.C=CC | 152 ± 3
C=CCOCCCl | C=CC.O=CCCl | 192 ± 2
CC(C)OC(C)(O)Cl | C=CC.CC(O)(O)Cl | 282 ± 2
C=NC#CC(=S)CCC | C=CC.C=NC=C=C=S | 240 ± 3
C/C=C/[C@@](C)(NC)[C@H](C)F | C=C(NC)C(C)F.C=CC | 393 ± 3
CC(C)N=C=C(F)C(C)O | C=CC.C[C@@H](O)[C@H](F)C#N | 155 ± 3
C=CC(C(C)C)S(C)=O | C/C=C\S(C)=O.C=CC | 263 ± 3
C=C(C)N(C)/C=C/CC | C/C=C/C=N\C.C=CC | 443 ± 9
CCCSCCl | C=CC.SCCl | 317 ± 2
C=CCS(C)=O | C=CC.C=S=O | 171 ± 2